Calculated relative energies of isomers, kcal/mol (gas phase, no zero-point energy; best shapes found; machine-learned potential, ±0.4 kcal/mol)

isomer,energy
CS(=O)#CN=O,0.0
C=S(O)#CN=O,32.2
C[S+]1O/C1=N\[O-],53.6